Calculated reaction energies (gas phase, no zero-point energy; relative to separate molecules; machine-learned potential, ±0.7 kcal/mol)

C=P.COCC(=O)N=[N+]=[N-]
1. COCC(=O)N1N=NCP1; reaction energy -37.4 kcal/mol  ([3+2] cycloaddition)
2. COCC1=N[N+](=[N-])CPO1; reaction energy 6.3 kcal/mol  ([4+2] cycloaddition)